Isomers, calculated energies in kcal/mol (gas phase, electronic energies; best shapes found; ±0.6 kcal/mol)

CC1C/C(=C/C=O)CS1  0.0
CC1C/C(=C\C=O)CS1  0.4
CC1C=C(CC=O)CS1  1.2
C[C@@H]1C[C@@]2(C=CO2)CS1  23.9

---

NC(F)(CC=O)OC=O  0.0
NC(F)(/C=C\O)OC=O  4.2
N[C@@]1(F)C=CO[C@@H](O)O1  7.2
NC(O)(F)/C=C\OC=O  8.2

---

C[C@@H]1NN2C(=O)C[C@]2(O)O1  0.0
CC(O)N/N=C(\O)C=C=O  5.6
CC(O)NN1C(=O)C=C1O  16.2

---

C=C=CC(C=N)CCl  0.0
C#CC/C=N/CCCl  3.7
C=C1C[C@H]2[C@H](CCl)N12  9.5
C#CC[C@@H]1N[C@H]1CCl  13.6